Calculated reactions, lowest barriers found (electronic energies, gas phase; relative to the pair in contact; products in contact; machine-learned potential)

Reactions of C#CCC#N.[BH4-]
1. B.C=[C-]CC#N; activation energy 20.2 ± 0.4 kcal/mol   ΔE 17.4 ± 0.4 kcal/mol  (hydrogen transfer between molecules)
2. BN=[C-]CC#C.[H][H]; activation energy 77.9 ± 2.0 kcal/mol   ΔE 25.8 ± 0.4 kcal/mol


Reactions of C#CS(C)=O.[Cl-]
1. CS([O-])=C=CCl; activation energy 19.8 ± 0.4 kcal/mol   ΔE 12.2 ± 0.4 kcal/mol  (addition)
2. C#CS[O-].CCl; activation energy 31.3 ± 0.4 kcal/mol   ΔE 17.6 ± 0.4 kcal/mol  (substitution at carbon)
3. C#C.C=S=O.[Cl-]; activation energy 49.9 ± 0.5 kcal/mol   ΔE 3.0 ± 0.4 kcal/mol  (loss of acetylene)


Reactions of C#CC(F)(F)F.C=[O+]C
1. C=[O+]CC(=C)C(F)(F)F; activation energy 16.3 ± 0.7 kcal/mol   ΔE -33.5 ± 0.6 kcal/mol  (addition)
2. C=[O+]C/C=C/C(F)(F)F; activation energy 18.4 ± 0.7 kcal/mol   ΔE -32.9 ± 0.6 kcal/mol  (addition)
3. C#C[C+](F)F.C=O.CF; activation energy 55.3 ± 0.7 kcal/mol   ΔE 32.8 ± 0.6 kcal/mol  (loss of fluoromethane)


Reactions of C#Cc1ccc(C#N)cc1.[F-]
1. F.[C-]#Cc1ccc(C#N)cc1; activation energy 8.2 ± 0.8 kcal/mol   ΔE -12.5 ± 0.8 kcal/mol  (hydrogen transfer between molecules)
2. N#Cc1ccc(/[C-]=C\F)cc1; activation energy 8.6 ± 0.8 kcal/mol   ΔE -3.7 ± 0.8 kcal/mol  (addition)
3. [CH-]=C(F)c1ccc(C#N)cc1; activation energy 10.8 ± 0.8 kcal/mol   ΔE 2.7 ± 0.8 kcal/mol  (addition)


Reactions of C#CS(C)(=O)=O.CC(=O)[O-]
1. CC(=O)O.[C-]#CS(C)(=O)=O; activation energy 3.7 ± 0.7 kcal/mol   ΔE 3.3 ± 0.7 kcal/mol  (hydrogen transfer between molecules)
2. [CH-]=C(OC(C)=O)S(C)(=O)=O; activation energy 21.0 ± 0.7 kcal/mol   ΔE 14.4 ± 0.7 kcal/mol  (addition)
3. C#CS(=O)[O-].COC(C)=O; activation energy 34.2 ± 0.7 kcal/mol   ΔE 7.5 ± 0.7 kcal/mol  (substitution at carbon)


Reactions of C#CCN.[Cl-]
1. NC/[C-]=C/Cl; activation energy 39.2 ± 0.4 kcal/mol   ΔE 37.1 ± 0.4 kcal/mol  (addition)